Calculated reactions (gas phase, no zero-point energy; relative to separate molecules; from a machine-learned potential)

C=[CH:1]CC(c1ccco1)[O-:2] → C=[C-:1]CC(c1ccco1)[OH:2] ([1,4] hydrogen shift): broken C1–H3; formed O2–H3; Ea = 1.06 ± 0.02 eV

C(CC(c1ccco1)[O-:2])=[CH2:1] → c1coc(C2C[CH-][CH2:1][O:2]2)c1 (ring closure (ring of 5)): formed C1–O2; Ea = 1.09 ± 0.02 eV

C=CCC(c1occ[cH:2]1)[O-:1] → C=CCC(c1occ[c-:2]1)[OH:1] ([1,4] hydrogen shift): broken C2–H3; formed O1–H3; Ea = 1.10 ± 0.02 eV

C=C[CH2:1]C(c1ccco1)[O-:2] → C=C[CH-:1]C(c1ccco1)[OH:2] ([1,3] hydrogen shift): broken C1–H3; formed O2–H3; Ea = 1.42 ± 0.02 eV

C=[CH:1][CH2:2][CH:3](c1ccco1)[O-:4] → C=[CH:1][O-:4].c1coc([CH:3]=[CH2:2])c1 (fragmentation): broken C1–C2, C3–O4; formed C1–O4; Ea = 2.13 ± 0.02 eV

C=CC[CH:1](c1ccco1)[O-:2] → C=CC[C-:1](c1ccco1)[OH:2] ([1,2] hydrogen shift): broken C1–H3; formed O2–H3; Ea = 2.33 ± 0.02 eV

* * *

C=C/C=[C:1]1/C(N)=C[O:2]1 → C=CC=[C:1]=C(N)C=[O:2] (ring opening): broken C1–O2; Ea = 1.21 ± 0.02 eV

NC1=[CH:3]O/C1=[CH:2]\C=[CH2:1] → NC1=C([CH:2]2C=[CH:1]2)O[CH2:3]1 (rearrangement): broken C1–H4; formed C1–C2, C3–H4; Ea = 3.95 ± 0.03 eV

C=C/C=[C:1]1\OC=[C:2]1[NH2:3] → C=C/C=[CH:1]\OC=[C:2]=[NH:3] (rearrangement): broken C1–C2, N3–H4; formed C1–H4; Ea = 4.23 ± 0.02 eV

* * *

CN1SC(=[CH2:3])[NH:4]1.C[C:1]1=[CH:2]CNN1 → CN1SC([CH2:3][C:1]2(C)NNC[CH2:2]2)=[N:4]1 (addition): broken N4–H5; formed C1–C3, C2–H5; Ea = 0.92 ± 0.04 eV